Loss of propene: 6 computed examples (gas phase, no zero-point energy; products apart; closed-shell steps only)

(reaction energy, barrier; kJ/mol)
CNCC(C)[SiH3] → C=CC.CN[SiH3]: +21 ± 2, 199 ± 2
CCCC1(C)C(Cl)=CC=C1Br → C=CC.CC1=C(Br)CC=C1Cl: +99 ± 3, 226 ± 3
C=CCN(C)C(C)=O → C=CC.C=NC(C)=O: +105 ± 2, 239 ± 2
C=CCN(C)C(=O)CC#CC → C=CC.C=NC(=O)CC#CC: +100 ± 3, 239 ± 3
C=CCN(C)C(=O)CNC(C)=O → C=CC.C=NC(=O)CNC(C)=O: +111 ± 4, 245 ± 4
C=CC(OC(=C)C)C(C)C → C=C(C)O/C=C\C.C=CC: +98 ± 2, 269 ± 2